Easiest reactions found, calculated (gas phase, no zero-point energy; products apart; closed-shell steps only)

reaction, reaction energy, barrier (kJ/mol)
BrC=C=C1CCNS1>>Br.C#CC1=CCNS1,61 ± 3,163 ± 2
BrC=C=C1CCNS1>>N=CCC(=S)/C=C/Br,-81 ± 3,277 ± 2
BrC=C=C1CCNS1>>C#C/C(=C/CN)SBr,17 ± 2,279 ± 2
BrC=C=C1CCNS1>>C=NSC(=C)/C=C/Br,-16 ± 2,299 ± 9
NCC1(N=S)CCN1>>C=N.S/N=C1\CCN1,8 ± 9,84 ± 9
NCC1(N=S)CCN1>>C1CC2(CNSN2)N1,-73 ± 9,157 ± 9
NCC1(N=S)CCN1>>N=CC/C(CN)=N\S,-107 ± 9,188 ± 9
CC#C/C(N)=C/C(C)=O>>CC#CC(=N)/C=C(/C)O,22 ± 3,35 ± 3
CC#C/C(N)=C/C(C)=O>>C.CC#CC(=N)C=C=O,128 ± 3,305 ± 3
CC#C/C(N)=C/C(C)=O>>C=C=C=C(N)CC(C)=O,81 ± 3,311 ± 3
CCN(CC)C(S)ON>>CC[NH+](CC)C([S-])ON,50 ± 3,108 ± 3
CCN(CC)C(S)ON>>CCN(C=S)CC.NO,-17 ± 3,130 ± 3
CCCCC(=N)N>>CCCC=C(N)N,37 ± 2,271 ± 2
CCCCC(=N)N>>CCC/C=C(/[NH-])[NH3+],229 ± 2,331 ± 2
CCCCC(=N)N>>NC1(N)CCCC1,20 ± 2,353 ± 2
CCCCC(=N)N>>CCCC.N=C=N,91 ± 2,405 ± 2
CCCCC(=N)N>>CCCC.N#CN,76 ± 2,439 ± 2
C=C(C)C(=O)C#CCCC>>C=C.C=C=CC(=O)C(=C)C,115 ± 2,246 ± 2
C=C(C)C(=O)C#CCCC>>C=C(C)C(O)=C=C=CCC,65 ± 2,264 ± 2